Loss of methanethiol, calculated reaction energy (electronic energies, gas phase; products apart; closed-shell steps only; machine-learned potential, ±0.6 kcal/mol)

(reaction energy; kcal/mol)
CNC(O)(P)SC | CNC(=O)P.CS | -6.6
CNC(O)(P)SC | C/N=C(\O)P.CS | 9.5
CSC(N)O | CS.NC=O | -0.9
CSC(N)O | CS.N=CO | 9.9
CN1CCN(C)C1S | CN1C=NCC1.CS | 3.6
C=C(C)CCC(S)OC | C=C(C)CCC=O.CS | 6.5
COC/C(C)=C(\O)CS | COCC(C)=C=O.CS | 20.1
CC(C)C(=O)C(=N)CS | CC(C)C(=O)C#N.CS | 14.4